[4+2] cycloaddition: 6 computed examples (gas phase, electronic energies; relative to separate molecules; from a machine-learned potential)

(barrier, reaction energy; kcal/mol)
N=C1N=C1C(=O)F.S=NC1C=C1S | O=C(F)[C@]12N=C1N[C@@H]1[C@H](N=S)[C@@]12S | 17.3 ± 2.2 | -40.5 ± 2.2
CC=C=CN=O.ClC1=CCSC1 | C/C=C1\C=NO[C@]2(Cl)CSC[C@H]12 | 17.7 ± 0.8 | -65.9 ± 0.9
C=C1CCC1=O.N#CC1C=C1S | N#C[C@H]1[C@H]2OC3=C(CC3)C[C@@]12S | 23.5 ± 0.9 | -40.6 ± 0.8
C=C1CCC1=O.N#CC1C=C1S | N#C[C@H]1[C@@H]2OC3=C(CC3)C[C@]12S | 23.5 ± 0.9 | -40.6 ± 0.8
C=C1CCC1=O.N#CC1C=C1S | SC1=CC1C1=NCC2=C(CC2)O1 | 31.5 ± 0.8 | -4.7 ± 0.8
C=N/C(C)=C\Br.CC(=O)N(N)P | CC1=NC[C@](C)(N(N)P)O[C@H]1Br | 44.9 ± 0.8 | -14.6 ± 0.8